[1,3] hydrogen shift: 6 computed examples (gas phase, no zero-point energy; closed-shell steps only; ±3 kJ/mol)

barrier, reaction energy in kJ/mol
C[C@]1(S)N[C@@H](CP)[C@@]1(Cl)CCl → C[C@]1([S-])[NH2+][C@@H](CP)[C@@]1(Cl)CCl: 117, 56
CC(C)N/C(N)=C\Cl → CC(C)[NH2+]/C([NH-])=C\Cl: 219, 148
CC(=O)CNCC(=O)O → C/C(O)=C\NCC(=O)O: 290, 51
CS(=O)(=O)OCC=O → C=S(=O)(O)OCC=O: 295, 207
CC(=O)COS(C)(=O)=O → C=C(O)COS(C)(=O)=O: 301, 53
Cc1nc(O)[nH]c1O → Cc1[n-]c([OH2+])nc1O: 304, 251